Computed activation energies (gas phase, electronic energies; from a machine-learned potential, ±0.6 kcal/mol)

{
  "reactant": "CBCC(C)(Cl)CO",
  "reactions_kcal_mol": [
    {
      "product": "CB/C=C(\\C)CO.Cl",
      "barrier": 41.7,
      "type": "loss of hydrogen chloride"
    },
    {
      "product": "C=O.CBCC(C)Cl",
      "barrier": 97.2,
      "type": "loss of formaldehyde"
    },
    {
      "product": "CBCC(O)(Cl)CC",
      "barrier": 109.4
    }
  ]
}